Loss of water, calculated reaction energy and barrier (gas phase, electronic energies; products apart; closed-shell steps only; from a machine-learned potential, ±0.6 kcal/mol)

reaction energy, barrier in kcal/mol
- C[Si@@H](CCl)N[C@@H](N)O → C[SiH](CCl)/N=C\N.O: 10.4, 46.3
- CO/C(Br)=C(\O)C(C)(N)O → CO/C(Br)=C(\O)C(C)=N.O: 8.9, 53.8
- CC(O)(CCl)PCF → C/C(CCl)=P\CF.O: 13.9, 50.8
- O=C(C#CF)CNO → N=CC(=O)C#CF.O: -23.4, 52.7